Calculated reactions, lowest barriers found (gas phase, electronic energies; products apart; from a machine-learned potential, ±0.6 kcal/mol)

From C=COC/C=C/CF
1. C=CC(CF)CC=O; reaction energy -19.1 kcal/mol   barrier 30.1 kcal/mol
2. C=C=O.C=CCCF; reaction energy 2.6 kcal/mol   barrier 50.4 kcal/mol
3. C=C=CCF.CC=O; reaction energy 15.1 kcal/mol   barrier 57.9 kcal/mol
4. FCC1C=COCC1; reaction energy -25.9 kcal/mol   barrier 68.1 kcal/mol
5. C=C=CCOC=C.F; reaction energy 20.9 kcal/mol   barrier 74.1 kcal/mol
6. C=C/C=C/OC=C.F; reaction energy 5.5 kcal/mol   barrier 74.6 kcal/mol
7. C=C=CCF.C=CO; reaction energy 24.3 kcal/mol   barrier 80.5 kcal/mol

---

From C=CC/C=C/C(OC=C)c1ccncc1
1. C=CCC(/C=C/c1ccncc1)CC=O; reaction energy -18.8 kcal/mol   barrier 30.2 kcal/mol
2. C=CC/C=C/C=C1\C=CN=CC1CC=O; reaction energy 7.5 kcal/mol   barrier 38.2 kcal/mol

---

From C=C[C@]1(C)C(N(N)N)=C[C@@H]1N
1. C=C/C(C)=C(\C=C\N)N(N)N; reaction energy -7.5 kcal/mol   barrier 23.5 kcal/mol
2. C=C/C(C)=C(/C=C\N)N(N)N; reaction energy -10.4 kcal/mol   barrier 40.7 kcal/mol
3. C/C=C(C)/C(=C\C=N)N(N)N; reaction energy -12.4 kcal/mol   barrier 44.0 kcal/mol
4. C=C[C@]1(C)C(N=N)=C[C@@H]1N.N; reaction energy 1.3 kcal/mol   barrier 59.8 kcal/mol